Lowest calculated barriers found (gas phase, no zero-point energy; products apart; closed-shell steps only; from a machine-learned potential, ±3 kJ/mol)

# COC(=O)c1ccnc(S)n1
1. COC(=O)c1cc[nH]c(=S)n1; ΔE 23 kJ/mol; barrier 136 kJ/mol  ([1,3] hydrogen shift)
2. COC(=O)C1=NSC=NC=C1; ΔE 172 kJ/mol; barrier 538 kJ/mol

---

# NCc1ccnc(-c2ccc(F)cc2)n1
1. C=N.Fc1ccc(-c2ncccn2)cc1; ΔE 109 kJ/mol; barrier 465 kJ/mol

---

# Oc1nccc(-c2ccccc2)n1
1. O=c1nccc(-c2ccccc2)[nH]1; ΔE 15 kJ/mol; barrier 165 kJ/mol  (hydrogen shift)

---

# OCCc1ncccn1
1. C=C1N=CC=CN1.C=O; ΔE 189 kJ/mol; barrier 192 kJ/mol  (loss of formaldehyde)
2. C1=CNC2(CCO2)N=C1; ΔE 129 kJ/mol; barrier 250 kJ/mol
3. C=Cc1ncccn1.O; ΔE 53 kJ/mol; barrier 259 kJ/mol  (loss of water)
4. OC/C=C1\N=CC=CN1; ΔE 103 kJ/mol; barrier 310 kJ/mol  ([1,3] hydrogen shift)
5. OC1CC12N=CCC=N2; ΔE 163 kJ/mol; barrier 326 kJ/mol
6. OCC=C1N=CCC=N1; ΔE 122 kJ/mol; barrier 333 kJ/mol  ([1,5] hydrogen shift)
7. C=O.Cc1ncccn1; ΔE 87 kJ/mol; barrier 395 kJ/mol  (loss of formaldehyde)